Computed reactions, easiest found (gas phase, no zero-point energy; relative to separate molecules; products apart, ions in contact; closed-shell steps only)

Start: SC1(CCl)C=CC1

| product | reaction energy (kJ/mol) | barrier (kJ/mol) |
|---|---|---|
| C=C/C=C(/S)CCl | -43 ± 2 | 129 ± 2 |
| C=C/C=C(\S)CCl | -49 ± 2 | 170 ± 2 |
| Cl.S=C1CC=CC1 | -46 ± 2 | 221 ± 2 |
| C/C=C\C(=S)CCl | -45 ± 2 | 269 ± 2 |
| Cl/C=C1\C=CC1.S | 89 ± 2 | 285 ± 9 |
| C=CCC(=S)CCl | -34 ± 2 | 287 ± 9 |
| CCl.S=C1C=CC1 | 76 ± 2 | 358 ± 2 |

* * *

Start: N#CCCCCBr

| product | reaction energy (kJ/mol) | barrier (kJ/mol) |
|---|---|---|
| Br.C=CCCC#N | 91 ± 2 | 248 ± 2 |
| BrC1=NCCCC1 | 12 ± 2 | 307 ± 2 |
| C=C=N.C=CCBr | 216 ± 2 | 311 ± 2 |
| BrCC1CC[C]N1 | 161 ± 2 | 366 ± 2 |
| N=C=CCCCBr | 114 ± 2 | 394 ± 2 |
| N=C1CCC1CBr | 92 ± 2 | 427 ± 2 |
| N=C1CC1CCBr | 166 ± 2 | 486 ± 2 |

* * *

Start: C=C=C1OS1.C=CCOC=O

| product | reaction energy (kJ/mol) | barrier (kJ/mol) |
|---|---|---|
| C=C=C=O.O=COCC1CS1 | -175 ± 3 | -11 ± 3 |
| C#C[C@]1([C@H](O)OCC=C)OS1 | -46 ± 3 | 159 ± 3 |

* * *

Start: COC(Br)CCCO

| product | reaction energy (kJ/mol) | barrier (kJ/mol) |
|---|---|---|
| Br.CO/C=C/CCO | 86 ± 2 | 131 ± 2 |
| CBr.O=CCCCO | 27 ± 2 | 287 ± 3 |
| C=CCC(Br)OC.O | 49 ± 2 | 294 ± 2 |
| C=CC(Br)OC.CO | 117 ± 2 | 370 ± 9 |
| C=O.CCC(Br)OC | 75 ± 2 | 403 ± 2 |

* * *

Start: O=P(O)(O)O[C@H]1C[C@@H](O)CO1

| product | reaction energy (kJ/mol) | barrier (kJ/mol) |
|---|---|---|
| O=P(O)(O)O.OC1C=COC1 | 87 ± 3 | 145 ± 3 |
| O=P([O-])([OH2+])OC1CC(O)CO1 | 121 ± 3 | 205 ± 3 |
| OC1CC2OC1P(O)(O)(O)O2 | 130 ± 3 | 290 ± 3 |
| O=CCC(O)COP(=O)(O)O | 30 ± 3 | 309 ± 3 |
| O.O=P(O)(O)OC1C=CCO1 | 65 ± 3 | 316 ± 3 |
| CC(OCC=O)OP(=O)(O)O | 49 ± 3 | 383 ± 3 |
| OP1(O)(O)OC2COC(C2)O1 | 60 ± 3 | 384 ± 3 |
| COC(CC=O)OP(=O)(O)O | 36 ± 3 | 395 ± 3 |
| O=P(O)(O)O[C@@H]1OCC[C@@H]1O | 5 ± 3 | 478 ± 3 |

* * *

Start: CCC1=CC(N)(Cl)CNN1C

| product | reaction energy (kJ/mol) | barrier (kJ/mol) |
|---|---|---|
| CCC1=[N+](C)NCC(N)=C1.[Cl-] | 5 ± 3 | 58 ± 3 |